Computed activation energies (gas phase, electronic energies; relative to separate molecules; closed-shell steps only)

C[C@@]1(Cl)C=CC[C@@H]1C#N
- CC1=CC=CC1C#N.Cl: activation energy 39.8 ± 0.6 kcal/mol
- C.N#CC1C=CC=C1Cl: activation energy 81.4 ± 0.6 kcal/mol
- C=C(Cl)/C=C\CC=C=N: activation energy 82.0 ± 0.6 kcal/mol

* * *

NC1=CC(=O)CC(CF)C1
- NC1=C=C(O)CC(CF)C1: activation energy 67.2 ± 0.7 kcal/mol
- N=C1CC(=O)CC(CF)C1: activation energy 67.4 ± 0.7 kcal/mol
- [NH3+]C1=CC(CF)CC([O-])=C1: activation energy 79.6 ± 0.7 kcal/mol
- N=C1C=C(O)CC(CF)C1: activation energy 80.4 ± 0.7 kcal/mol
- NC1=CC(CF)CC(O)=C1: activation energy 89.6 ± 0.7 kcal/mol
- C=C(CF)CC(N)C=C=O: activation energy 90.1 ± 2.1 kcal/mol
- C=C(O)/C=C(N)\C=C\CF: activation energy 97.9 ± 0.7 kcal/mol

* * *

C=C(N)O.NOC1(S)CN1
- N[C@@H](O)CNO[C@@]1(S)CN1: activation energy 77.7 ± 0.7 kcal/mol

* * *

CC1=C(C)OC(/C=C(\N)Cl)C1
- C/C(O)=C(\C)C/C=C\C(=N)Cl: activation energy 33.1 ± 0.8 kcal/mol
- C/C(O)=C(\C)C/C=C/C(=N)Cl: activation energy 33.9 ± 0.8 kcal/mol
- CC1=C(C)OC(C=C=N)C1.Cl: activation energy 47.0 ± 0.8 kcal/mol
- C=C1O[C@@H]2C[C@@]1(C)[C@@H]2[C@H](N)Cl: activation energy 67.9 ± 0.8 kcal/mol
- C/C(O)=C(\C)CC=C=C(N)Cl: activation energy 77.7 ± 0.8 kcal/mol
- CC1=C(C)OC(CC(=N)Cl)C1: activation energy 79.1 ± 0.8 kcal/mol

* * *

NC1=C(Cl)C(=S)CC1
- C=C(N)/C(Cl)=C1\CS1: activation energy 61.9 ± 0.6 kcal/mol
- NC1=C(Cl)C(S)=CC1: activation energy 63.9 ± 0.6 kcal/mol
- NC1=CCC(S)=C1Cl: activation energy 76.1 ± 0.6 kcal/mol
- N=C1CCC(S)=C1Cl: activation energy 78.6 ± 0.6 kcal/mol
- [NH2+]=C1CC=C([S-])C1Cl: activation energy 83.4 ± 0.6 kcal/mol
- C/C=C(/N)C(Cl)=C=S: activation energy 104.9 ± 0.6 kcal/mol

* * *

CC/C=C(/N)C(O)C#N
- CCCC(=N)C(O)C#N: activation energy 69.2 ± 0.6 kcal/mol
- CC/C=C(/N)C1(O)C=N1: activation energy 74.4 ± 0.7 kcal/mol
- C[C@@H]1C=C(N)[C@H](O)C1=N: activation energy 86.5 ± 0.7 kcal/mol
- CC/C=C/N.N#CC=O: activation energy 103.1 ± 0.6 kcal/mol

* * *

C[C@@H]1CS[C@@]1(Cl)CCl
- CC1CSCC1(Cl)Cl: activation energy 44.5 ± 0.6 kcal/mol
- CC(CS)/C(Cl)=C\Cl: activation energy 52.4 ± 2.1 kcal/mol
- C=CC.S=C(Cl)CCl: activation energy 67.2 ± 2.1 kcal/mol
- C=C(C)C(S)(Cl)CCl: activation energy 69.0 ± 2.1 kcal/mol
- CC[C@@H]1S[C@@]1(Cl)CCl: activation energy 74.2 ± 0.6 kcal/mol
- CC1CSC(Cl)(Cl)C1: activation energy 76.1 ± 0.6 kcal/mol

* * *

C#C/C=C\C(Cl)Cl
- ClC=C=C/C=C/Cl: activation energy 44.3 ± 0.5 kcal/mol
- ClC=C=C/C=C\Cl: activation energy 53.5 ± 0.5 kcal/mol
- C=C=CC=C(Cl)Cl: activation energy 53.7 ± 0.6 kcal/mol
- C#CC(Cl)/C=C\Cl: activation energy 55.8 ± 2.1 kcal/mol
- Cl[C@@H]1C=C=C[C@H]1Cl: activation energy 75.3 ± 0.5 kcal/mol